Calculated reactions (gas phase, electronic energies; relative to separate molecules; closed-shell steps only; from a machine-learned potential)

FC1CCOCOC1=S
  O=COCCC(F)C=S   barrier 240 ± 3 kJ/mol
  F[C@@H]1C[C@@H]2OCO[C@]12S   barrier 305 ± 3 kJ/mol
  C=CC(F)C(=S)OCO   barrier 326 ± 3 kJ/mol
  OCOCCC(F)=C=S   barrier 336 ± 3 kJ/mol

* * *

CC1CCN=C(Br)C1
  C=CC.C=NC(=C)Br   barrier 292 ± 2 kJ/mol
  CC1CCN=C1CBr   barrier 328 ± 3 kJ/mol
  C[C@@H]1CCN=C[C@@H]1Br   barrier 335 ± 9 kJ/mol
  C=N/C(Br)=C\C(C)C   barrier 462 ± 2 kJ/mol

* * *

O=NSC1=NC1
  N#CC[N+](=O)[S-]   barrier 138 ± 2 kJ/mol
  N#CCON=S   barrier 141 ± 9 kJ/mol
  S=NOC1=NC1   barrier 171 ± 2 kJ/mol

* * *

C=C=NC(F)=S.CC1CSC1=O
  C=C(CC1CSC1=O)/N=C(/F)S   barrier 163 ± 4 kJ/mol
  C=C(/N=C(/F)S)[C@@H]1SC(=O)[C@@H]1C   barrier 168 ± 4 kJ/mol